Easiest reactions found, calculated (gas phase, no zero-point energy; reactants and products apart; closed-shell steps only)

Reactions of C=C(C)C(CC)=C(C=O)C=O
* CCC(C(=C=O)C=O)=C(C)C, barrier 28.9 ± 0.5 kcal/mol   energy change -5.4 ± 0.4 kcal/mol
* CCC1=C(C)CC1(C=O)C=O, barrier 34.0 ± 0.5 kcal/mol   energy change 5.9 ± 0.5 kcal/mol
* CC[C@@]12C[C@]1(C)OC=C2C=O, barrier 42.5 ± 0.5 kcal/mol   energy change -0.3 ± 0.5 kcal/mol
* CCC1=C(C)CC(=O)C1C=O, barrier 44.2 ± 2.0 kcal/mol   energy change -21.7 ± 0.4 kcal/mol
* CCC1=C(C)C[C@@H]2O[C@]12C=O, barrier 49.8 ± 2.0 kcal/mol   energy change 2.2 ± 0.5 kcal/mol
* CC(C)=C1C(C=O)=COC1C, barrier 60.0 ± 0.4 kcal/mol   energy change -9.4 ± 0.5 kcal/mol
* C=C(C)C(=C)/C(C=O)=C\OC, barrier 75.3 ± 0.5 kcal/mol   energy change 15.6 ± 0.5 kcal/mol

---

Reactions of C=NOCCN.F/C(Cl)=C1/CP1
* C=NOCC[NH2+]C1([C-](F)Cl)CP1, barrier 42.8 ± 0.8 kcal/mol   energy change 34.1 ± 0.8 kcal/mol

---

Reactions of C=C=CC(O)C=C(C)C
* C#CC.CC(C)=CC=O, barrier 40.8 ± 0.4 kcal/mol   energy change 9.1 ± 0.4 kcal/mol
* C#CC.CC(C)=C=CO, barrier 68.7 ± 0.4 kcal/mol   energy change 33.7 ± 0.4 kcal/mol

---

Reactions of CO[C@@H]1O[C@](C)(O)S[C@H]1C
* CO[C@H](OC(C)=O)[C@H](C)S, barrier 41.1 ± 0.8 kcal/mol   energy change -2.4 ± 0.7 kcal/mol
* CO[C@H](O)[C@H](C)SC(C)=O, barrier 46.3 ± 0.7 kcal/mol   energy change -1.4 ± 0.7 kcal/mol

---

Reactions of F[C@@H]1C[C@@]12NO2.NSC(O)[SiH3]
* NSC(O)N[SiH3].O=C1CC1F, barrier 22.8 ± 0.8 kcal/mol   energy change -64.8 ± 0.8 kcal/mol

---

Reactions of N#CN1NNC1=S
* N#C/N=C(\[S-])[NH+]=N, barrier 23.5 ± 0.5 kcal/mol   energy change -15.9 ± 0.5 kcal/mol
* N#CN=N.N=C=S, barrier 34.3 ± 2.1 kcal/mol   energy change -13.2 ± 0.5 kcal/mol
* N#CN1NN=C1S, barrier 52.2 ± 0.5 kcal/mol   energy change 6.4 ± 0.5 kcal/mol